Calculated relative energies of isomers, kJ/mol (electronic energies, gas phase; best shapes found; from a machine-learned potential, ±1.3 kJ/mol)

isomer,energy
C=C(C)C(C)C=C=O,0
C/C=C(/C)CC=C=O,1
C#CO[C@@]1(C)C[C@H]1C,189